Calculated reaction energies (electronic energies, gas phase; products apart; closed-shell steps only; ±2 kJ/mol)

{
  "reactant": "CS(=O)COC(=O)CF",
  "reactions_kj_mol": [
    {
      "product": "[CH2-][S+]1COC(O)(CF)O1",
      "reaction_energy": 99
    },
    {
      "product": "C[S+](O)[CH-]OC(=O)CF",
      "reaction_energy": 111,
      "type": "[1,3] hydrogen shift"
    },
    {
      "product": "[CH2-][S+](O)COC(=O)CF",
      "reaction_energy": 114,
      "type": "[1,3] hydrogen shift"
    },
    {
      "product": "CS(=O)CO/C(O)=C/F",
      "reaction_energy": 96
    },
    {
      "product": "C[S+]1[CH-]OC(O)(CF)O1",
      "reaction_energy": 190
    },
    {
      "product": "CCS(=O)OC(=O)CF",
      "reaction_energy": -40
    }
  ]
}

{
  "reactant": "COC(=O)Cc1ccc(F)cc1",
  "reactions_kj_mol": [
    {
      "product": "CO/C(O)=C/c1ccc(F)cc1",
      "reaction_energy": 102,
      "type": "[1,3] hydrogen shift"
    },
    {
      "product": "C=O.O[C]Cc1ccc(F)cc1",
      "reaction_energy": 367,
      "type": "loss of formaldehyde"
    },
    {
      "product": "COC(=O)CC1=CCC(F)=C=C1",
      "reaction_energy": 314
    },
    {
      "product": "COC(=O)Cc1cccc(F)c1",
      "reaction_energy": -1
    }
  ]
}

{
  "reactant": "COC(=O)CC(F)F",
  "reactions_kj_mol": [
    {
      "product": "COC(=O)/C=C/F.F",
      "reaction_energy": 83,
      "type": "loss of hydrogen fluoride"
    },
    {
      "product": "COC(=O)/C=C\\F.F",
      "reaction_energy": 96,
      "type": "loss of hydrogen fluoride"
    },
    {
      "product": "CO/C(O)=C/C(F)F",
      "reaction_energy": 99,
      "type": "[1,3] hydrogen shift"
    },
    {
      "product": "C=CF.COC(=O)F",
      "reaction_energy": 111
    },
    {
      "product": "C=O.O=CCC(F)F",
      "reaction_energy": 153,
      "type": "loss of formaldehyde"
    },
    {
      "product": "COC(=O)C(F)CF",
      "reaction_energy": 54
    }
  ]
}

{
  "reactant": "C=CCOC(=O)CO[N+](=O)[O-]",
  "reactions_kj_mol": [
    {
      "product": "C=CCOC(=O)C=O.O=NO",
      "reaction_energy": -56
    },
    {
      "product": "C=CCOC1(O[N+](=O)[O-])CO1",
      "reaction_energy": 159
    },
    {
      "product": "C/C=C\\OC(=O)CO[N+](=O)[O-]",
      "reaction_energy": 1
    }
  ]
}

{
  "reactant": "COC(=O)CP(C)C",
  "reactions_kj_mol": [
    {
      "product": "C=C(O)OC.C=PC",
      "reaction_energy": 234
    },
    {
      "product": "CO/C(O)=C/P(C)C",
      "reaction_energy": 91,
      "type": "[1,3] hydrogen shift"
    },
    {
      "product": "C=C=O.COP(C)C",
      "reaction_energy": 133,
      "type": "loss of ketene"
    },
    {
      "product": "CO.CP(C)C=C=O",
      "reaction_energy": 152,
      "type": "loss of methanol"
    },
    {
      "product": "COC1(O)CP(C)C1",
      "reaction_energy": 102
    },
    {
      "product": "CP(C)CC1(O)CO1",
      "reaction_energy": 121
    },
    {
      "product": "C=O.CP(C)C[C]O",
      "reaction_energy": 374,
      "type": "loss of formaldehyde"
    }
  ]
}

{
  "reactant": "C=CCC(=O)OCOc1ccccc1",
  "reactions_kj_mol": [
    {
      "product": "C=CCC(=O)OC=O.c1ccccc1",
      "reaction_energy": 17
    }
  ]
}